Easiest computed reactions found for FC(F)(F)c1ccc(CBr)cc1, by partner (electronic energies, gas phase; relative to separate molecules; ±5 kJ/mol)

| partner | products | barrier (kJ/mol) | reaction energy (kJ/mol) |
|---|---|---|---|
| formonitrile oxide | FC(F)(F)C1=CC=C(CBr)[C@@H]2C=NO[C@H]12 | 91 | -55 |
| methyl azide | CN1N=N[C@@]2(CBr)C=CC(C(F)(F)F)=C[C@@H]12 | 130 | 15 |
| methyl vinyl ether | CO[C@@H]1C[C@@H]2C=C(C(F)(F)F)[C@H]1C=C2CBr | 149 | -6 |
| 2-methoxybutadiene | COC1=CC[C@@]2(C(F)(F)F)C=CC(CBr)=C[C@H]2C1 | 157 | -27 |
| hydroxyborane | OBC1C=C(C(F)(F)F)CC=C1CBr | 185 | -14 |